Computed activation energies (electronic energies, gas phase; machine-learned potential, ±0.7 kcal/mol)

reactant: SC1CC=CO/C1=[N:3]\[CH2:2][OH:1]
product: SC1CC=COC1=[NH:3].[O:1]=[CH2:2]
bonds: broken O1-H4, C2-N3; formed N3-H4
barrier: 48.9 kcal/mol

reactant: OC/N=[C:1]1/C([SH:4])C[CH:3]=C[O:2]1
product: OC/N=[C:1]1/C(C[CH2:3]C=[O:2])[S:4]1
bonds: broken C1-O2, S4-H5; formed C1-S4, C3-H5
barrier: 50.3 kcal/mol

reactant: OC/N=C1\O[CH:1]=C[CH2:2][CH:3]1[SH:4]
product: OC/N=C(\O[CH2:1]C=[CH2:2])[CH:3]=[S:4]
bonds: broken C2-C3, S4-H5; formed C1-H5
barrier: 62.2 kcal/mol

reactant: OC/N=[C:1]1/C(S)[CH2:3]C=C[O:2]1
product: OC/N=[CH:1]/C(S)/[CH:3]=C\C=[O:2]
bonds: broken C1-O2, C3-H4; formed C1-H4
barrier: 82.2 kcal/mol

reactant: OC/N=C1\OC=C[CH2:1][CH:2]1[SH:3]
product: OC/N=C(\O/C=C\[CH3:1])[CH:2]=[S:3]
bonds: broken C1-C2, S3-H4; formed C1-H4
barrier: 88.3 kcal/mol